Hydrogen shift: 6 computed examples (electronic energies, gas phase; closed-shell steps only; ±2 kJ/mol)

barrier, reaction energy in kJ/mol
C=C1C[SiH2]SC1=O>>C=C1[CH-][SiH2][SH+]C1=O  308  +271
FC(F)(F)OC1=NNCC1>>FC(F)(F)OC1=CC[NH2+][N-]1  246  +157
BrC1=NNCC1>>BrC1=CC[NH2+][N-]1  248  +159
COC(=O)C1=NNCC1>>COC(=O)C1=CC[NH2+][N-]1  256  +170
FC1=NNCC1>>FC1=CC[NH2+][N-]1  247  +158
O=CC1=NNCC1>>O=CC1=CC[NH2+][N-]1  261  +176